Calculated reaction energies (electronic energies, gas phase; products apart; from a machine-learned potential, ±0.018 eV)

**CS[C@@H]1N[C@H]1Br**
* CSC(Br)C=N, ΔE -0.73 eV
* Br.CSC1C=N1, ΔE 1.12 eV  (loss of hydrogen bromide)
* CSC/N=C\Br, ΔE -0.61 eV